Computed reactions and their energies (gas phase, no zero-point energy; products apart; closed-shell steps only)

Start: C=C1OCOC1=C
→ C1OC2=C(CC2)O1: ΔE = 38.1 ± 0.3 kcal/mol
→ C=C1OCCC1=O: ΔE = -15.3 ± 0.3 kcal/mol
→ C=C1CC1=O.C=O: ΔE = 52.0 ± 0.3 kcal/mol
→ C#CC(=C)OCO: ΔE = 27.2 ± 0.3 kcal/mol
→ C=CC(=C)OC=O: ΔE = -9.2 ± 0.3 kcal/mol
→ C=C=C(C)OC=O: ΔE = 5.4 ± 0.3 kcal/mol

Start: CC(=O)OCC=C=CC(=O)O
→ C=C1OCC(/C=C\C(=O)O)O1: ΔE = 4.2 ± 0.5 kcal/mol
→ CC(=O)OC1C=C1C=C(O)O: ΔE = 29.4 ± 0.5 kcal/mol
→ C=C=CCOC(C)=O.O=C=O: ΔE = -3.9 ± 0.4 kcal/mol
→ C=C(O)OCC=C=CC(=O)O: ΔE = 27.0 ± 0.5 kcal/mol
→ CC(=O)OCC=C=C=C=O.O: ΔE = 42.0 ± 0.4 kcal/mol

Start: CC=C=Cc1ccc(N)cc1
→ C[C@@H]1C2=C[C@]23C=C[C@@]1(N)C=C3: ΔE = 69.7 ± 0.8 kcal/mol

Start: CC=C=C[Si](C)(C)C
→ C#CC(C)[Si](C)(C)C: ΔE = 4.9 ± 0.6 kcal/mol
→ C.CC#CC=[Si](C)C: ΔE = 46.3 ± 0.6 kcal/mol
→ C=C=CC.C=[Si](C)C: ΔE = 57.5 ± 0.6 kcal/mol
→ C#C[Si](C)(C)CCC: ΔE = 1.0 ± 0.6 kcal/mol

Start: C=CCC=C=CCC(N)=O
→ NC(=O)C/C=C1\C[C@@H]2C[C@H]12: ΔE = -0.5 ± 0.7 kcal/mol
→ C=C/C=C/CC=C.N=C=O: ΔE = 2.0 ± 0.7 kcal/mol
→ C=CC/C=C1\CCC(=N)O1: ΔE = -10.4 ± 0.7 kcal/mol

Start: CC(C)C=C=CCC=O
→ CC(C)C=C=C/C=C/O: ΔE = 3.8 ± 0.4 kcal/mol
→ CC(C)C=C=C/C=C\O: ΔE = 1.0 ± 0.4 kcal/mol
→ CC(C)Cc1ccco1: ΔE = -34.2 ± 0.4 kcal/mol

Start: O=CC=C=CCc1ccco1
→ O=C/C=C\C=C\c1ccco1: ΔE = -17.6 ± 0.5 kcal/mol
→ O=CCC1=CC1c1ccco1: ΔE = 20.9 ± 0.5 kcal/mol

Start: C(=CCOc1ccccc1)=CC1CO1
→ CC(=O)C=C=CCOc1ccccc1: ΔE = -31.1 ± 0.6 kcal/mol
→ OCC=C=C=CCOc1ccccc1: ΔE = -3.2 ± 0.6 kcal/mol

Start: CCC=C=CCC
→ C#CCCC.C=C: ΔE = 28.2 ± 0.3 kcal/mol
→ C/C=C/C#CCC.[H][H]: ΔE = 31.5 ± 0.3 kcal/mol
→ C/C=C\C#CCC.[H][H]: ΔE = 30.9 ± 0.3 kcal/mol
→ CCC1C=CCC1: ΔE = -26.3 ± 0.3 kcal/mol

Start: C=CC=C=CCC1CC1
→ C1=C/C(=C\CC2CC2)C1: ΔE = -1.8 ± 0.4 kcal/mol
→ C/C=C\C#CCC1CC1: ΔE = -3.0 ± 0.4 kcal/mol
→ C/C=C/C#CCC1CC1: ΔE = -2.5 ± 0.4 kcal/mol

Start: C=C=CCc1ccc(C(F)(F)F)cc1
→ C=C=C[C@@H]1[C@@H]2C=CC(C(F)(F)F)=C[C@H]12: ΔE = 35.7 ± 1.0 kcal/mol
→ CC1=CC1c1ccc(C(F)(F)F)cc1: ΔE = 13.1 ± 1.0 kcal/mol

Start: COC(=O)C=C=CCC(C)=O
→ COC(=O)C=C=C/C=C(/C)O: ΔE = 4.2 ± 0.4 kcal/mol
→ COC(=O)/C=C\C=C\C(C)=O: ΔE = -16.9 ± 0.4 kcal/mol
→ C.COC(=O)C=C=CC=C=O: ΔE = 25.3 ± 0.4 kcal/mol